Lowest calculated barriers found (gas phase, electronic energies; relative to separate molecules; ±2 kJ/mol)

Reactions of C=C1CC=C(S)N1
  C=C1CC=C([S-])[NH2+]1   barrier 170 kJ/mol; ΔE 89 kJ/mol
  CC1=NC(S)=CC1   barrier 278 kJ/mol; ΔE -37 kJ/mol


Reactions of C=COCCC.N=C1CON1
  CCCOCCNC1=NOC1   barrier 163 kJ/mol; ΔE -97 kJ/mol